Computed reactions and their energies (electronic energies, gas phase; ±0.02 eV)

CC1CP(/N=C\N)S1

| product | reaction energy (eV) |
|---|---|
| CC(S)C/P=N\C=N | 1.38 |
| CC(S)C/P=N/C=N | 1.34 |
| CC(=S)C/P=N\CN | 1.48 |
| CC(C)S/P=N/C=N | 0.57 |